Isomers by computed energy, kJ/mol (gas phase, no zero-point energy; best shapes found; machine-learned potential, ±3 kJ/mol)

isomer,energy
O=C(O)CO/N=C/F,0
O=C1CON1C(O)F,46
OC1=CON1C(O)F,152

isomer,energy
CO[SiH](C)ON=C=CF,0
CO[Si@H](C)C1=NO[C@H]1F,37
CO[SiH](C)/C(=C/F)N=O,59

isomer,energy
COC1(C)CCCNC1,0
C=NCC(C)(CC)OC,75
C=NCCCC(C)OC,76

isomer,energy
C[C@H]1C[C@](C)(SN)S[C@@H]1C,0
C[C@H]1CCC[C@@](C)(SN)S1,5
CC1CCNSC(C)(C)S1,45
C=CC(C)SC(C)(C)SN,91

isomer,energy
CC(C)(Br)C(O)ON,0
CC(C)(O)C(Br)ON,13
CC(C)(Br)C(O)[NH2+][O-],55

isomer,energy
Nc1ccc(CBr)cc1,0
C=C1C=CC(N)(Br)C=C1,110
N=C1C=CC(CBr)C=C1,111
N=C1C=CC(CBr)=CC1,114
NC1=C=CC(CBr)=CC1,297

isomer,energy
C/N=C1/COC(C)(C)C1,0
CNC1(C)C=C(C)OC1,19
CC1=COC(C)CN1C,23
C=C(C)N(C)CC(C)=O,25
C=C1COC(C)CN1C,31
C=C(C)OC/C(C)=N/C,66

isomer,energy
CCC1=CCNC(=N)N1,0
CC/C(=C/CN)NC#N,68
CC/C(N)=C/CN=C=N,90
CCC1=[NH+]C([NH-])=NCC1,132
C=C/C(CC)=[NH+]\C(=N)[NH-],179

isomer,energy
C=CC1CC(C)=C1C=O,0
C=C1C[C@H]2[C@@H](C)[C@@]12C=O,25
C=C=C(C=O)C(C)C=C,26
C=CC1CC(=C)/C1=C/O,36

isomer,energy
C[C@]1(ON)S[C@]1(N)CO,0
C=C(ON)C(N)(S)CO,40
C=C(ON)C([NH3+])([S-])CO,83